Computed reactions, easiest found (gas phase, electronic energies; reactants and products apart)

product, barrier, reaction energy (kcal/mol)

From BC(=C)NCO.C/C=N/C=N/O
C=C(N)[BH2-][N+](/C=N/O)=C\C.C=O	44.1 ± 0.8	-9.0 ± 0.8

From C=C1N=CC(O)/C1=C/C
C=CC1=C(C)N=CC1O	39.0 ± 0.7	-1.3 ± 0.6
C/C=C1/C(O)=CN=C1C	73.4 ± 0.6	-7.5 ± 0.6
C=CC1=CC=NC1=C.O	79.4 ± 0.6	5.8 ± 0.6
C=NC(=C)/C(C=O)=C\C	91.5 ± 0.6	10.5 ± 0.6

From C=C(F)O[C@@H]1CN(C)[C@@H](C)O1
CC(=O)F.CC1OC=CN1C	36.7 ± 0.8	-3.8 ± 0.8
C[C@H]1O[C@H](CC(=O)F)CN1C	46.9 ± 0.8	-26.8 ± 0.8
C=C(F)O/C=C/N(C)C(C)O	90.8 ± 0.8	16.1 ± 0.8
C#CF.C[C@H]1O[C@H](O)CN1C	91.3 ± 0.8	52.6 ± 0.8
C=C(F)O/C=C\N(C)C(C)O	91.7 ± 0.8	14.8 ± 0.8

From C=NCC#C/C=C\C
C#N.C=C=C/C=C\C	45.0 ± 0.6	2.3 ± 0.6
C=CC=C=CCN=C	51.7 ± 0.6	2.5 ± 0.6
CC=C=C=C1CN1C	71.0 ± 0.6	32.1 ± 0.6
C=NC=C=C=CCC	73.2 ± 0.6	8.7 ± 0.6

From C#C[C@@H]1CN[C@H]1O
C#CC(C=O)CN	39.7 ± 0.5	-9.7 ± 0.5
OC1C=C=CCN1	46.9 ± 0.5	6.1 ± 0.5
C=C=CCNC=O	57.9 ± 0.5	-26.1 ± 0.5
C#CC1C=NC1.O	61.6 ± 0.5	17.5 ± 0.5
C#CC1=CNC1.O	65.0 ± 0.5	20.3 ± 0.5
C#C/C=C/O.C=N	71.8 ± 0.5	17.2 ± 0.5
C#CCCNC=O	76.0 ± 0.5	-26.8 ± 0.5

From C=C(C)OC(=C)C#N
C=C=C=NCC(C)=O	54.4 ± 0.6	25.1 ± 0.6
C#CC.CC(=O)C#N	57.8 ± 0.6	21.9 ± 0.6
C=C=C.CC(=O)C#N	61.1 ± 0.6	23.3 ± 0.6
C=C(C#N)CC(C)=O	71.0 ± 0.7	-20.7 ± 0.6
C=C(O)C#N.C=C=C	78.3 ± 0.6	31.3 ± 0.6
C#CC.C=C(O)C#N	78.5 ± 0.6	29.9 ± 0.6

From CC1=N/C(=N\O)C(Cl)=C=N1
CC#N.N#CC(Cl)=C=NO	22.5 ± 2.1	-5.8 ± 2.1
C/C(N=C=NO)=N/C#CCl	33.9 ± 2.1	18.9 ± 2.1

From [C]1C=NCN1
C=NC=C=N	28.7 ± 0.4	-3.9 ± 0.3
C1=NCN=C1	44.4 ± 0.3	-35.9 ± 0.3